Computed reactions, easiest found (gas phase, no zero-point energy; products apart; closed-shell steps only; from a machine-learned potential)

C/C=N\C1CC/C1=N\C
  C=CN1[C@H]2CC[C@]21NC   activation energy 160 ± 3 kJ/mol; ΔE = 95 ± 3 kJ/mol
  C[C@H]1N[C@@H]2CC=C2N1C   activation energy 241 ± 3 kJ/mol; ΔE = 52 ± 3 kJ/mol
  C=C/N=C\C.C=C=NC   activation energy 273 ± 3 kJ/mol; ΔE = 118 ± 3 kJ/mol
  C=C/N=C\C(CC)=N\C   activation energy 273 ± 3 kJ/mol; ΔE = 2 ± 3 kJ/mol
  C/C=[NH+]\[C-]1CC/C1=N\C   activation energy 282 ± 3 kJ/mol; ΔE = 87 ± 3 kJ/mol
  C[C]NC1CC/C1=N\C   activation energy 339 ± 3 kJ/mol; ΔE = 136 ± 3 kJ/mol
CC(Cl)=C=CCl
  C#CC(=C)Cl.Cl   activation energy 232 ± 2 kJ/mol; ΔE = 75 ± 2 kJ/mol
  CC#CC(Cl)Cl   activation energy 232 ± 2 kJ/mol; ΔE = 11 ± 2 kJ/mol
  C#CC(C)(Cl)Cl   activation energy 242 ± 2 kJ/mol; ΔE = 20 ± 2 kJ/mol
  CC1=C(Cl)C1Cl   activation energy 263 ± 9 kJ/mol; ΔE = 49 ± 2 kJ/mol
  C=C=C=CCl.Cl   activation energy 263 ± 2 kJ/mol; ΔE = 107 ± 2 kJ/mol
  C=C(Cl)/C=C/Cl   activation energy 281 ± 2 kJ/mol; ΔE = -67 ± 2 kJ/mol
  CC1(Cl)C=C1Cl   activation energy 282 ± 9 kJ/mol; ΔE = 62 ± 2 kJ/mol
  C=C(Cl)C#CCl.[H][H]   activation energy 341 ± 2 kJ/mol; ΔE = 178 ± 2 kJ/mol